Calculated reactions, lowest barriers found (gas phase, electronic energies; products apart; closed-shell steps only; from a machine-learned potential, ±0.03 eV)

From CN1SC2(C)[BH2-][S+]2C1(F)Cl
1. FC(=S)Cl.[BH2-]=C(C)/[S+]=N\C; energy change 1.92 eV; barrier 2.60 eV